Easiest reactions found, calculated (electronic energies, gas phase; reactants and products apart; closed-shell steps only)

From COOCCCF
1. CO.O=CCCF; ΔE = -47 ± 1 kcal/mol, barrier 41 ± 2 kcal/mol
2. C=CCOOC.F; ΔE = 14 ± 1 kcal/mol, barrier 66 ± 1 kcal/mol

* * *

From N#CCCCCCCO
1. C=CCCCCC#N.O; ΔE = 11 ± 1 kcal/mol, barrier 71 ± 1 kcal/mol
2. C=C=N.C=CCCCO; ΔE = 50 ± 1 kcal/mol, barrier 72 ± 1 kcal/mol
3. OCCCC1CC[C]N1; ΔE = 38 ± 1 kcal/mol, barrier 87 ± 1 kcal/mol
4. N=C=CCCCCCO; ΔE = 28 ± 1 kcal/mol, barrier 94 ± 1 kcal/mol
5. N=C1CCC1CCCO; ΔE = 21 ± 1 kcal/mol, barrier 102 ± 1 kcal/mol

* * *

From NCCCP(=O)(O)O
1. OP1(O)(O)CCCN1; ΔE = 22 ± 1 kcal/mol, barrier 36 ± 1 kcal/mol
2. CCCN.O=P(=O)O; ΔE = 48 ± 1 kcal/mol, barrier 74 ± 1 kcal/mol
3. C=CCP(=O)(O)O.N; ΔE = 20 ± 1 kcal/mol, barrier 76 ± 1 kcal/mol
4. NCC1CP1(O)(O)O; ΔE = 64 ± 1 kcal/mol, barrier 84 ± 1 kcal/mol
5. NCC/C=[P+](\[O-])O.O; ΔE = 74 ± 1 kcal/mol, barrier 85 ± 1 kcal/mol
6. NC1CC[PH](O)(O)O1; ΔE = 43 ± 1 kcal/mol, barrier 91 ± 1 kcal/mol

* * *

From CC(=O)OC(=O)C(N)O
1. C[C@@]1(O)N[C@@H](O)C(=O)O1; ΔE = -2 ± 1 kcal/mol, barrier 39 ± 1 kcal/mol
2. C=C=O.NC(O)C(=O)O; ΔE = 27 ± 1 kcal/mol, barrier 41 ± 1 kcal/mol
3. CC(=O)OC(=O)C=O.N; ΔE = 17 ± 1 kcal/mol, barrier 42 ± 1 kcal/mol
4. CC(=O)O.NC(O)=C=O; ΔE = 40 ± 1 kcal/mol, barrier 53 ± 1 kcal/mol
5. CC(=O)OC(=O)C=N.O; ΔE = 16 ± 1 kcal/mol, barrier 61 ± 1 kcal/mol

* * *

From NC1=N[C@@H]2C[C@]2(O)C1=C=S
1. NC1=C2C(=S)C2(O)CC=N1; ΔE = 19 ± 1 kcal/mol, barrier 33 ± 1 kcal/mol
2. C=C(O)/C=N\C(N)=C=C=S; ΔE = 15 ± 1 kcal/mol, barrier 44 ± 1 kcal/mol
3. N=C1N[C@@H]2C[C@]2(O)C1=C=S; ΔE = 3 ± 1 kcal/mol, barrier 54 ± 1 kcal/mol
4. NC1N=CCC(=O)C1=C=S; ΔE = -13 ± 1 kcal/mol, barrier 64 ± 1 kcal/mol

* * *

From CCC(Br)CONCC=N
1. CCC(Br)CO.N=CC=N; ΔE = -23 ± 1 kcal/mol, barrier 54 ± 1 kcal/mol
2. Br.C/C=C\CONCC=N; ΔE = 23 ± 1 kcal/mol, barrier 55 ± 1 kcal/mol

* * *

From [N-]=[N+]=CCCCC1CC1
1. N=N/C=C/CCC1CC1; ΔE = 2 ± 1 kcal/mol, barrier 53 ± 1 kcal/mol
2. C1=NNC(C2CC2)CC1; ΔE = -19 ± 1 kcal/mol, barrier 56 ± 1 kcal/mol
3. C#[N+][NH-].C=CCC1CC1; ΔE = 48 ± 1 kcal/mol, barrier 63 ± 1 kcal/mol
4. C1CC(CC2CC2)N=N1; ΔE = -15 ± 1 kcal/mol, barrier 103 ± 2 kcal/mol

* * *

From CC(=S)C1NS1.FC1CC=NO1
1. C/C(S[C@@H]1C[C@H](F)ON1)=C1/NS1; ΔE = 2 ± 1 kcal/mol, barrier 35 ± 1 kcal/mol